Isomers by computed energy, kcal/mol (gas phase, electronic energies; best shapes found; ±0.6 kcal/mol)

| isomer | energy |
|---|---|
| S=C1OCC=C1S | 0 |
| S=C1CCOC1=S | 8 |
| C1C[C@@]23S[C@]2(O1)S3 | 51 |

| isomer | energy |
|---|---|
| CSC1NCC=C1C | 0 |
| C=CC(C)(C=N)SC | 11 |
| CS[C@]12NC[C@H]1[C@H]2C | 31 |
| CS[C@H]1N2CC[C@@]12C | 32 |